Computed activation energies (gas phase, electronic energies; relative to separate molecules; ±0.05 eV)

Start: O=C=Cc1ccc(Cl)cc1.Oc1ccccc1
1. O=C1C=CC=CC1/C(O)=C/c1ccc(Cl)cc1; activation energy 0.76 eV  (addition)
2. O=C[C@@]1(c2ccc(Cl)cc2)[C@@H]2C(O)=CC=C[C@@H]21; activation energy 2.35 eV